Lowest calculated barriers found (electronic energies, gas phase; reactants and products apart)

CC1=CN1CCl

| product | barrier (eV) | reaction energy (eV) | kind |
|---|---|---|---|
| C=N/C=C(/C)Cl | 1.18 ± 0.09 | -2.16 ± 0.02 |  |
| C=N/C(C)=C\Cl | 1.18 ± 0.09 | -2.09 ± 0.02 |  |

---

C[C@H](F)[C@H]1CN1C

| product | barrier (eV) | reaction energy (eV) | kind |
|---|---|---|---|
| [CH2-]/[N+](C)=C\C(C)F | 2.25 ± 0.02 | 0.82 ± 0.02 | ring opening |
| C=CC1CN1C.F | 2.64 ± 0.02 | 0.71 ± 0.02 | loss of hydrogen fluoride |
| C=C[C-]1C[NH+]1C.F | 2.91 ± 0.02 | 2.63 ± 0.02 | loss of hydrogen fluoride |
| C=N[C@H](C)[C@H](C)F | 2.93 ± 0.09 | -0.68 ± 0.02 |  |
| C/C=C1/CN1C.F | 3.10 ± 0.02 | 1.01 ± 0.02 | loss of hydrogen fluoride |
| CNC/C=C(/C)F | 3.21 ± 0.02 | -0.39 ± 0.02 |  |

---

C=C(Cl)C(=N)O.C=CNF

| product | barrier (eV) | reaction energy (eV) | kind |
|---|---|---|---|
| N=C(O)C(Cl)CC/C=N/F | 0.94 ± 0.03 | -1.61 ± 0.03 | addition |
| N=C(O)C(Cl)CC/C=N\F | 1.23 ± 0.03 | -1.59 ± 0.03 | addition |
| C=C(Cl)C(=N)OC(C)NF | 1.24 ± 0.03 | -0.98 ± 0.03 | addition |
| CC(Cl)(C/C=N\F)C(=N)O | 1.24 ± 0.03 | -1.67 ± 0.03 | addition |